Ring closure (ring of 4), calculated (gas phase, no zero-point energy; machine-learned potential)

barrier, reaction energy in kcal/mol
C=NC(=C)C(=C)Cl → C=NC1=C(Cl)CC1: 42.1 ± 0.5, +6.4 ± 0.5
C=C(/C=C/C)C(=O)N(C)N → CC1C=C(C(=O)N(C)N)C1: 45.0 ± 0.7, +9.5 ± 0.7
C=C(C)/C=C/Cl → CC1=CC(Cl)C1: 40.8 ± 0.4, +7.5 ± 0.4
C=C(C)C(=C)OF → CC1=C(OF)CC1: 40.8 ± 0.5, +6.0 ± 0.5
NNC(=O)C(=C=O)N=S → NNC(=O)C1=NSC1=O: 8.7 ± 2.1, -9.9 ± 2.1
C=C/C(Cl)=C(/C)NP → CC1(NP)CC=C1Cl: 47.9 ± 0.6, +9.0 ± 0.6
NN1CCP1C=S → [S-]C1[NH2+]N2CCP12: 26.0 ± 0.5, +24.0 ± 0.5
C=CC1=NSC1=C → C=C1SN2CC=C12: 50.2 ± 0.5, +38.0 ± 0.5
C=C/C(=C/C)OC(N)=S → CC1CC=C1OC(N)=S: 48.4 ± 0.7, +10.2 ± 0.6
CC/C(C=S)=C/F → CCC1=CSC1F: 41.5 ± 0.5, +5.6 ± 0.5
C=C(CC)C(=S)S → CCC1=C(S)SC1: 33.2 ± 0.5, +6.7 ± 0.5
C=C1CSC(CCl)C1=C → ClCC1SCC2=C1CC2: 49.3 ± 0.6, +12.6 ± 0.6